Computed reactions, easiest found (gas phase, electronic energies; reactants and products apart; machine-learned potential)

Reactions of C#C/C(Cl)=C\C.CC(C)=CF

| product | barrier (kcal/mol) | reaction energy (kcal/mol) | kind |
|---|---|---|---|
| C[C@H]1C(Cl)=C=CC(C)(C)[C@@H]1F | 34.6 ± 0.8 | -18.6 ± 0.8 | [4+2] cycloaddition |

Reactions of C=C=C=C(CC)OCN

| product | barrier (kcal/mol) | reaction energy (kcal/mol) | kind |
|---|---|---|---|
| C=C=CC(=O)CC.C=N | 36.5 ± 0.6 | 0.8 ± 0.6 |  |
| C=N.CC#CC(=O)CC | 37.7 ± 0.7 | 1.9 ± 0.6 |  |
| C=CC#CCC.NC=O | 49.4 ± 0.6 | -12.3 ± 0.6 |  |
| C=C=C=C(O)CC.C=N | 50.9 ± 0.7 | 20.6 ± 0.6 |  |
| C=C=C(CN)C(=O)CC | 51.0 ± 0.6 | -22.6 ± 0.6 | [1,3] shift of a group |
| C=C.C=CC#COCN | 58.2 ± 0.6 | 31.3 ± 0.6 | loss of ethylene |

Reactions of C/C=C\C(=O)C(C)O

| product | barrier (kcal/mol) | reaction energy (kcal/mol) | kind |
|---|---|---|---|
| C=C/C=C(\O)C(C)O | 37.3 ± 0.3 | 10.6 ± 0.3 | [1,5] hydrogen shift |
| C/C=C\[C@]1(O)O[C@H]1C | 52.6 ± 0.3 | 21.7 ± 0.3 |  |
| C=CO.CCC=C=O | 68.8 ± 0.3 | 31.2 ± 0.3 |  |
| C/C=C\C(O)=C(\C)O | 71.5 ± 0.3 | 10.4 ± 0.3 | [1,3] hydrogen shift |
| C=CC(=O)/C=C\C.O | 71.6 ± 0.3 | 16.6 ± 0.3 | loss of water |
| CC[C@H]1O[C@@H](C)C1=O | 75.6 ± 0.3 | 10.1 ± 0.3 |  |
| CC=C=C(O)C(C)O | 76.3 ± 0.3 | 26.1 ± 0.3 | [1,3] hydrogen shift |